Easiest reactions found, calculated (electronic energies, gas phase; reactants and products apart)

Reactions of CC(=O)NC1CCC1.[SiH4]
1. CC(NC1CCC1)O[SiH3]; barrier 33.0 ± 0.7 kcal/mol   energy change -23.3 ± 0.6 kcal/mol  (addition)

* * *

Reactions of CC(=O)NOC(C)=O.[SiH4]
1. CC(=O)NO[SiH3].CC=O; barrier 33.4 ± 0.7 kcal/mol   energy change -10.3 ± 0.6 kcal/mol
2. CC(=O)ONC(C)O[SiH3]; barrier 39.1 ± 0.7 kcal/mol   energy change -31.1 ± 0.7 kcal/mol  (addition)
3. CC(=O)ON[SiH3].CC=O; barrier 43.9 ± 0.6 kcal/mol   energy change -2.4 ± 0.6 kcal/mol
4. CC(=N)O[SiH3].CC(=O)O; barrier 61.1 ± 2.1 kcal/mol   energy change -66.5 ± 0.6 kcal/mol

* * *

Reactions of CC(N)=O.[SiH4]
1. CC(N)O[SiH3]; barrier 35.9 ± 0.4 kcal/mol   energy change -24.7 ± 0.3 kcal/mol  (addition)
2. CC=O.N[SiH3]; barrier 45.6 ± 0.4 kcal/mol   energy change -3.1 ± 0.3 kcal/mol
3. CC(=O)N[SiH3].[H][H]; barrier 52.4 ± 0.3 kcal/mol   energy change -8.4 ± 0.3 kcal/mol
4. C[C-]([NH3+])O[SiH3]; barrier 70.7 ± 2.1 kcal/mol   energy change 34.9 ± 0.4 kcal/mol  (addition)